Isomers, calculated energies in kcal/mol (gas phase, no zero-point energy; best shapes found; machine-learned potential)

C1=C[C@H]2CO[C@@H](C1)C2  0.0
OCC1C=CCC=C1  6.6 ± 0.3
C1=C[C@H]2CO[C@H]2CC1  15.3 ± 0.3
OCC1=C[C@H]2C[C@H]2C1  17.2 ± 0.3

C=C1C=C(C(C)=C=O)S1  0.0
CC(=S)C#CC(C)=C=O  8.8 ± 0.6
C=C1S/C1=C\C(C)=C=O  13.5 ± 0.6
C=C(S)C#CC(C)=C=O  15.2 ± 0.6
CC(=C=C=C1CS1)C=O  24.0 ± 0.6
CC1=C=C2SC2(C)C1=O  48.9 ± 0.6

CS(=O)C1C=CCC=C1  0.0
C=C(/C=C\CC=O)SC  1.1 ± 0.6
CSOC1C=CC=CC1  4.8 ± 0.6
CS(=O)C1=CC2CC2C1  13.2 ± 0.6
C[S+](O)[C-]1C=CCC=C1  20.9 ± 0.6
[CH2-][S+](O)C1C=CCC=C1  28.8 ± 0.6

CC1=NC(=S)CC1(C)Br  0.0
CC1=C(Br)N(C)C(=S)C1  1.6 ± 0.6
CC1=C(Br)N(C)[C@H]2S[C@@H]12  17.1 ± 0.6
CC1C=C([S-])[N+](C)=C1Br  27.8 ± 0.6
C=C(CC=S)/C(Br)=N/C  28.0 ± 0.6
C=C1CC(S)=[N+](C)[C-]1Br  46.8 ± 0.6

C#CC1=CCC(C(F)F)C=C1  0.0
C=C1[C@@H]2C=C(C(F)F)C=C[C@H]12  3.3 ± 0.8
C#C[C@@H]1C=C[C@@H](C(F)F)C=C1  5.0 ± 0.8
C#C[C@H]1[C@@H]2C=C(C(F)F)C[C@H]12  13.2 ± 0.8

O[C@@H]1C=C[C@H](CF)C=C1  0.0
OC1=C[C@@H]2[C@H](C1)[C@@H]2CF  7.8 ± 0.6
FC[C@H]1C=C[C@H]2O[C@H]2C1  11.4 ± 0.6
O[C@H]1[C@H]2C=C(CF)C[C@@H]12  11.8 ± 0.6
C=CC(/C=C\C=O)CF  14.9 ± 0.6